Calculated barriers (gas phase, electronic energies; relative to separate molecules; ±3 kJ/mol)

product, barrier (kJ/mol)

Start: C#CN1NS1.C1=C2NC12
C#CN=S.N=C1C=CN1	8